Calculated start, saddle point and product (gas phase, no zero-point energy; machine-learned potential, ±0.7 kcal/mol)

BrC1=C2SN=C2CCC1 → N#CCCCC#CSBr

15
reactant, positions in Å
S 0.93 2.84 -1.01
N 0.94 2.44 0.75
C 0.46 1.25 0.54
C 0.31 1.18 -0.89
C -0.18 0.14 -1.55
Br -0.46 0.13 -3.40
C -0.56 -1.09 -0.75
C 0.17 -1.16 0.60
C 0.07 0.13 1.43
H -1.65 -1.08 -0.60
H -0.33 -1.98 -1.34
H -0.22 -2.00 1.17
H 1.23 -1.36 0.40
H 0.69 0.08 2.32
H -0.96 0.28 1.76

15
transition state, 64 kcal/mol above the reactant
S 0.69 2.56 -1.68
N 1.01 2.40 0.84
C 0.51 1.27 0.61
C 0.26 1.14 -0.85
C -0.23 0.04 -1.35
Br -0.11 1.22 -3.59
C -0.60 -1.22 -0.70
C 0.15 -1.21 0.67
C 0.06 0.10 1.46
H -1.68 -1.29 -0.56
H -0.27 -2.09 -1.27
H -0.27 -2.01 1.28
H 1.20 -1.45 0.48
H 0.67 0.05 2.35
H -0.97 0.29 1.76

15
product, +9 kcal/mol relative to the reactant
S 0.49 2.29 -2.72
N 1.28 2.22 0.93
C 0.71 1.28 1.29
C 0.02 0.88 -1.96
C -0.26 -0.08 -1.27
Br -0.16 1.90 -4.79
C -0.56 -1.20 -0.39
C 0.26 -1.16 0.90
C 0.02 0.08 1.76
H -1.63 -1.20 -0.14
H -0.36 -2.13 -0.91
H -0.01 -2.04 1.49
H 1.32 -1.24 0.67
H 0.35 -0.10 2.78
H -1.05 0.31 1.81

Changing bonds at start, saddle and product (Å; atoms numbered as listed): S1–N2 1.80, 2.54, 3.74; C3–C4 1.45, 1.49, 3.34; C5–Br6 1.88, 2.53, 4.04; S1–Br6 3.87, 2.46, 2.20


NC(=O)c1cccnc1Cl → N=C(O)c1cccnc1Cl ([1,3] hydrogen shift)

15
reactant, positions in Å
C -0.06 -0.73 -1.09
C -0.89 -1.82 -0.87
C -1.47 -1.94 0.39
N -1.26 -1.07 1.37
C -0.48 -0.03 1.13
C 0.17 0.21 -0.09
Cl -0.30 1.01 2.51
C 1.09 1.34 -0.50
N 1.22 2.42 0.30
O 1.68 1.26 -1.56
H 0.43 -0.57 -2.04
H -1.08 -2.55 -1.64
H -2.13 -2.77 0.62
H 0.78 2.48 1.20
H 1.85 3.13 -0.00

15
transition state, 45 kcal/mol above the reactant
C -0.05 -0.69 -1.06
C -0.86 -1.80 -0.87
C -1.46 -1.96 0.37
N -1.29 -1.11 1.39
C -0.52 -0.06 1.19
C 0.13 0.22 -0.02
Cl -0.36 0.97 2.57
C 0.99 1.39 -0.29
N 1.24 2.48 0.38
O 1.66 1.46 -1.40
H 0.45 -0.49 -1.99
H -1.03 -2.51 -1.66
H -2.10 -2.81 0.57
H 0.85 2.70 1.28
H 1.92 2.57 -0.75

15
product, +12 kcal/mol relative to the reactant
C -0.10 -0.57 -1.03
C -0.90 -1.69 -0.86
C -1.42 -1.94 0.40
N -1.18 -1.15 1.46
C -0.43 -0.08 1.27
C 0.15 0.28 0.05
Cl -0.16 0.86 2.71
C 0.99 1.48 -0.19
N 0.97 2.62 0.38
O 1.85 1.28 -1.21
H 0.34 -0.34 -1.98
H -1.11 -2.36 -1.68
H -2.05 -2.79 0.60
H 0.29 2.65 1.13
H 2.32 2.12 -1.33

Bond lengths, start to saddle to product (Å; atoms in order): N9–H15 1.00, 1.32, 2.23; O10–H15 2.44, 1.31, 0.97


O=C([C@@H](O)C[C@@H](O)F)[C@H]1CN1 → F.O=CC[C@H](O)C(=O)[C@H]1CN1 (loss of hydrogen fluoride)

21
reactant, positions in Å
O 0.70 2.53 0.26
C 0.43 1.38 0.54
C -0.52 0.59 -0.34
O -1.28 1.48 -1.11
C 0.28 -0.35 -1.23
C -0.63 -1.16 -2.12
O 0.14 -1.97 -2.92
F -1.45 -1.94 -1.32
C 1.02 0.74 1.75
C 0.10 0.20 2.80
N 0.83 -0.70 1.92
H -1.19 -0.01 0.28
H -0.81 2.33 -1.08
H 0.87 -1.05 -0.64
H 0.95 0.24 -1.87
H -1.31 -0.52 -2.70
H -0.43 -2.39 -3.56
H 1.93 1.21 2.10
H 0.42 0.31 3.82
H -0.97 0.23 2.63
H 1.63 -1.10 2.39

21
transition state, 45 kcal/mol above the reactant
O 0.66 2.58 0.35
C 0.43 1.40 0.56
C -0.48 0.65 -0.40
O -1.22 1.57 -1.16
C 0.37 -0.24 -1.32
C -0.48 -0.92 -2.33
O -0.04 -1.96 -2.96
F -1.52 -2.09 -1.37
C 1.02 0.71 1.73
C 0.11 0.03 2.69
N 0.90 -0.76 1.76
H -1.16 0.00 0.16
H -0.78 2.42 -1.04
H 0.93 -0.99 -0.76
H 1.06 0.39 -1.88
H -1.32 -0.36 -2.74
H -0.81 -2.51 -2.27
H 1.90 1.19 2.13
H 0.40 0.07 3.73
H -0.96 0.02 2.50
H 1.71 -1.15 2.23

21
product, +4 kcal/mol relative to the reactant
O 0.76 2.67 0.08
C 0.54 1.55 0.49
C -0.43 0.66 -0.28
O -1.22 1.45 -1.12
C 0.38 -0.35 -1.11
C -0.53 -1.22 -1.92
O -0.35 -2.42 -2.04
F -2.13 -3.48 -3.64
C 1.19 1.03 1.72
C 0.33 0.61 2.86
N 0.98 -0.39 2.03
H -1.07 0.12 0.42
H -0.78 2.31 -1.17
H 1.01 -0.98 -0.48
H 1.01 0.21 -1.81
H -1.38 -0.73 -2.41
H -1.47 -3.18 -3.05
H 2.13 1.50 1.95
H 0.72 0.80 3.85
H -0.75 0.66 2.76
H 1.80 -0.77 2.49

Changing bonds at start, saddle and product (Å; atoms numbered as listed): C6–F8 1.39, 1.84, 3.26; O7–H17 0.96, 1.18, 1.69; F8–H17 2.51, 1.23, 0.94